Calculated relative energies of isomers, kcal/mol (electronic energies, gas phase; best shapes found; ±0.5 kcal/mol)

CC(=O)C(C)(O)CC#N  0
C=C1OC(=N)CC1(C)O  11
C=C(O)C(C)(O)CC#N  12
C[C@@]12OC(=N)C[C@]1(C)O2  14
C=C(OC(C)=N)C(C)=O  17
C=C(O)C1(C)CC(=N)O1  25
C=C(N)OC(=C)C(C)=O  28

COC#CC(=O)C=C(C)C  0
COC#CC1=CC(C)(C)O1  23
COC=C=C1O[C@@]2(C)C[C@@H]12  26

C=C=C(C)NC=O  0
C#CC(C)(N)C=O  15
C#CC(=C)C(N)O  19
C#C[C@@]1(C)N[C@H]1O  31

CCC1(O)CCCC1=O  0
CCCC(=O)C(=O)CC  7
C=CCC(O)(C=O)CC  22
C=CC(O)(CC)C(=C)O  30